Calculated reaction path (gas phase, no zero-point energy; ±0.6 kcal/mol)

C=C(CS)OC(C)(C)C=O → C=C(C)C=O.CC(=O)CS

Start (Å)
C -1.77 -1.14 0.55
C -0.49 -0.93 0.83
C 0.36 -1.92 1.55
S 0.86 -1.22 3.17
O 0.21 0.23 0.57
C 0.22 0.83 -0.71
C 1.38 1.83 -0.65
C -1.07 1.56 -1.07
C 0.57 -0.18 -1.79
O 0.98 -1.29 -1.59
H -2.40 -0.42 0.07
H -2.21 -2.09 0.84
H -0.20 -2.84 1.71
H 1.25 -2.12 0.96
H 1.64 -2.25 3.53
H 1.54 2.29 -1.62
H 1.14 2.60 0.08
H 2.28 1.31 -0.33
H -1.87 0.88 -1.35
H -1.38 2.17 -0.23
H -0.89 2.22 -1.92
H 0.46 0.21 -2.82

Saddle point (Å), 34.4 kcal/mol above the start
C -0.54 0.15 1.95
C -0.27 -0.92 1.10
C 0.91 -1.82 1.37
S 2.48 -1.14 0.74
O -0.87 -1.03 -0.01
C -0.43 0.73 -1.17
C 0.35 -0.02 -2.20
C 0.14 1.64 -0.27
C -1.91 0.75 -1.30
O -2.62 1.55 -0.74
H -1.49 0.65 1.87
H 0.01 0.25 2.88
H 0.78 -2.75 0.82
H 1.02 -2.04 2.43
H 2.55 -0.11 1.59
H -0.18 -0.91 -2.52
H 0.51 0.63 -3.06
H 1.33 -0.31 -1.80
H -0.48 2.50 -0.04
H 1.20 1.84 -0.39
H 0.05 1.05 0.85
H -2.34 -0.03 -1.95

Product (Å), -7.0 kcal/mol from the start
C -0.84 -0.01 1.98
C -0.45 -1.15 1.08
C 0.78 -1.95 1.46
S 2.31 -1.02 1.14
O -1.08 -1.43 0.08
C -0.13 1.10 -1.50
C 0.43 0.07 -2.43
C 0.60 2.01 -0.84
C -1.61 1.11 -1.33
O -2.21 1.85 -0.58
H -1.78 0.42 1.66
H -0.91 -0.35 3.01
H 0.83 -2.82 0.81
H 0.75 -2.26 2.50
H 2.24 -0.22 2.21
H 0.17 -0.93 -2.08
H 0.02 0.18 -3.43
H 1.52 0.15 -2.49
H 0.11 2.73 -0.20
H 1.67 2.04 -0.93
H -0.06 0.76 1.94
H -2.16 0.36 -1.93

Changing bonds at start, saddle and product (Å; atoms numbered as listed): O5–C6 1.42, 2.15, 3.14; C8–H21 1.09, 1.27, 3.12; C1–H21 4.27, 1.54, 1.09


C[C@H]1O[C@@H]1/C=C/N → CC(=O)C/C=C/N

Start (Å)
C -2.84 -0.07 0.06
C -1.49 -0.22 0.68
O -0.90 -1.52 0.60
C -0.28 -0.43 -0.12
C 1.05 -0.02 0.34
C 2.04 0.22 -0.53
N 3.30 0.71 -0.21
H -3.08 0.99 -0.08
H -3.61 -0.51 0.69
H -2.87 -0.56 -0.91
H -1.36 0.25 1.65
H -0.41 -0.50 -1.19
H 1.20 0.10 1.40
H 1.88 0.10 -1.59
H 3.56 0.60 0.76
H 4.04 0.42 -0.82

Saddle point (Å), 43.8 kcal/mol above the start
C -2.66 -0.44 0.04
C -1.41 -0.14 0.90
O -0.97 -1.21 1.56
C -0.33 0.33 -0.04
C 0.98 0.03 0.24
C 1.99 0.32 -0.65
N 3.29 0.22 -0.37
H -2.98 0.44 -0.52
H -3.45 -0.76 0.70
H -2.44 -1.26 -0.65
H -1.68 0.74 1.53
H -0.58 0.76 -1.01
H 1.17 -0.45 1.20
H 1.75 0.63 -1.66
H 3.59 -0.07 0.54
H 3.99 0.41 -1.06

Product (Å), -22.7 kcal/mol from the start
C -2.76 -0.63 -0.03
C -1.36 -0.63 0.54
O -0.98 -1.48 1.32
C -0.47 0.51 0.10
C 0.97 0.34 0.47
C 1.95 0.40 -0.43
N 3.32 0.34 -0.15
H -3.20 0.36 0.01
H -3.38 -1.34 0.51
H -2.70 -0.92 -1.08
H -0.89 1.42 0.56
H -0.58 0.65 -0.98
H 1.19 0.14 1.51
H 1.73 0.57 -1.48
H 3.53 -0.04 0.76
H 3.86 -0.13 -0.86

Changing bonds at start, saddle and product (Å; atoms numbered as listed): C2–H11 1.09, 1.12, 2.10; O3–C4 1.45, 2.31, 2.39; C4–H11 2.18, 2.11, 1.10


NC(N)N=C=C=O → NC=[N+]=C=C(N)[O-] ([1,4] shift of a group)

Start (Å)
N -0.62 0.73 0.60
C 0.59 0.07 0.24
N 0.94 -0.92 1.23
N 0.53 -0.70 -1.04
C -0.40 -0.56 -1.86
C -1.57 0.25 -1.80
O -2.55 0.59 -2.31
H -0.54 1.71 0.78
H -1.13 0.24 1.32
H 1.36 0.82 0.05
H 1.35 -0.49 2.05
H 1.61 -1.57 0.84

Saddle point (Å), 20.8 kcal/mol above the start
N -0.99 0.54 0.21
C 0.83 0.00 0.10
N 1.14 -0.64 1.26
N 0.70 -0.77 -1.03
C -0.32 -0.69 -1.84
C -1.28 0.33 -1.24
O -2.10 1.00 -1.79
H -1.34 1.44 0.52
H -1.33 -0.20 0.81
H 1.26 0.99 -0.00
H 1.78 -0.20 1.90
H 1.22 -1.64 1.18

Product (Å), -17.8 kcal/mol from the start
N -2.58 0.09 0.07
C 1.80 0.06 -0.09
N 2.22 -0.22 1.21
N 0.62 -0.17 -0.49
C -0.49 -0.51 -0.93
C -1.60 0.48 -0.80
O -1.63 1.51 -1.45
H -3.43 0.62 0.05
H -2.65 -0.88 0.30
H 2.49 0.57 -0.74
H 3.19 -0.50 1.26
H 1.63 -0.88 1.69

Bond lengths, start to saddle to product (Å; atoms in order): N1–C2 1.42, 1.90, 4.38; N1–C6 2.62, 1.49, 1.37